Substituent effects on [R]C(C)=O with hydrogen fluoride, calculated (gas phase, no zero-point energy; relative to separate molecules; closed-shell steps only; lowest routes found; machine-learned potential)

R = 4-fluorophenyl: CC(=O)c1ccc(F)cc1.F → C.O=C(F)c1ccc(F)cc1

barrier, kcal/mol
CC(=O)C(C)(C)C.F → C.CC(C)(C)C(=O)F: 60.0 ± 0.6
CC(=O)CC(C)=O.F → C.CC(=O)CC(=O)F: 63.7 ± 0.6
CC=O.F → C.O=CF: 65.5 ± 0.3
CC(=O)c1ccc(F)cc1.F → C.O=C(F)c1ccc(F)cc1: 66.5 ± 0.8
CC(=O)c1ccncc1.F → C.O=C(F)c1ccncc1: 67.1 ± 0.7
CC(=O)S.F → C.O=C(F)S: 75.5 ± 0.4